Isomers, calculated energies in kcal/mol (electronic energies, gas phase; best shapes found; machine-learned potential, ±0.6 kcal/mol)

C=C(CBr)/C(C)=N\N < C=C(CBr)C(=C)NN < C=C(CBr)C1(C)NN1 ≈ NNC1=C(CBr)CC1
0, 11, 15, 15

C=C1OC(SCC)=C[SiH2]1 < CCSC#C[SiH2]C(C)=O < C=C(O)[SiH2]C#CSCC < CCSC#C/[SiH]=C(\C)O
0, 12, 18, 39

C=C(NC)[C@H]1CCC[Si@]1(O)F < C=C(NC)[C@]1(O)CCC[Si@H]1F < C=C(NC)C(=O)[SiH](F)CCC < C=C(NC)C(O)CC/C=[SiH]\F
0, 52, 53, 96

CCCC(=O)CC#N < N#CCC1CCCO1 < C=CCC(O)CC#N < N#C/C=C/CCCO < N#CC/C=C/CCO < N#CC/C=C\CCO < N=C1C[C@H]2OCC[C@@H]12 < N=C=CC1CCCO1
0, 4, 13, 15, 17, 18, 25, 32